Isomers, calculated energies in kcal/mol (gas phase, electronic energies; best shapes found; from a machine-learned potential, ±0.6 kcal/mol)

CC(C)OC#CN  0.0
CC(C)O[C]C=N  14.6
CC(C)=[O+]/[C-]=C/N  30.6

---

CCC(CF)CC(=O)F  0.0
CC(CCC=O)C(F)F  9.2
CCC(CC=O)C(F)F  9.5
CCC(/C=C/O)C(F)F  18.0

---

CS/C(=N\CO)C(C)O  0.0
CS[C@H]1[C@H](O)OCN1C  2.3
CS/C(=C\O)N(C)CO  10.8

---

C=C1CNCC(Cl)C1=C  0.0
C=NCC(=C)/C(C)=C\Cl  19.1
C=NC/C(C)=C1/CC1Cl  35.4

---

C#CCC(=C=N)N=C=O  0.0
C#C/C=C(\[C]N)N=C=O  15.7
NC1=C=NC(=O)C=C=C1  16.3
C#CC1=C(N)C/1=N/C=O  19.2
C#CC1C(N)=C1N=C=O  19.9
C#CC1C(=N)/C1=N\C=O  41.4

---

C=CCC(C)(F)C(C)=O  0.0
C[C@H]1OCC=C[C@]1(C)F  2.0
C=CC(C)(F)/C=C\CO  21.5

---

C/N=C\[C@H](SS)[C@H](C)F  0.0
C/[NH+]=C\[C@H](S[S-])[C@H](C)F  10.5
C/N=C\C(C)[CH-][S+](F)S  41.3

---

CC1C=NC(=O)C1  0.0
O=C1C[C@@H]2C[C@@H]2N1  3.9
OC1=CCCC=N1  11.9
OC1CC=CC=N1  14.8
OC1=N[C@H]2C[C@H]2C1  15.0
C[C@@H]1C[C@@H]1N=C=O  15.1
OC1C=CCC=N1  17.2
O[C@@]12C[C@@H](C=N1)C2  36.4

---

CCC(F)S/C(C)=N/N  0.0
CCC(SF)/C(C)=N/N  11.9
CC/C(SF)=C(\C)NN  18.0

---

CC1=N[C@H]2OCC[C@H]2SC1  0.0
C[C@H]1CS[C@@H]2C=CO[C@@H]2N1  2.5
C[C@H]1CS[C@H](CC=O)C=N1  5.2
C[C@H]1CS[C@H](/C=C/O)C=N1  12.2
CC(C)/N=C\C(=S)CC=O  22.5
CC(C=S)N/C=C\CC=O  22.7